Calculated reactions and barriers (gas phase, electronic energies; products apart, ions in contact; ±0.6 kcal/mol)

reactant: CC(=O)C1=C[S:1][CH:2]1CO
product: CC(=O)/C(C=[S:1])=[CH:2]\CO
bonds: broken S1–C2
reaction energy: 7 kcal/mol
barrier: 27 kcal/mol

reactant: CC(C1=C[S:2][CH:3]1CO)=[O:1]
product: CC1=C(C=[S:2])[CH:3](CO)[O:1]1
bonds: broken S2–C3; formed O1–C3
reaction energy: 19 kcal/mol
barrier: 40 kcal/mol

reactant: CC(=O)C1=[CH:1]S[CH:2]1[CH2:3][OH:4]
product: CC(=O)C1=[CH:2]S[CH2:1]1.[CH2:3]=[O:4]
bonds: broken C2–C3, O4–H5; formed C1–H5
reaction energy: 24 kcal/mol
barrier: 57 kcal/mol

reactant: CC(C1=CS[CH:2]1C[OH:3])=[O:1]
product: C/C(=C1\C=[S+][C-:2]1C[OH:3])[OH:1]
bonds: broken C2–H4, O3–H5; formed O1–H5, O3–H4
reaction energy: 40 kcal/mol
barrier: 63 kcal/mol

reactant: OCC1SC=C1C([CH3:1])=[O:2]
product: OCC1SC=C1C(=[CH2:1])[OH:2]
bonds: broken C1–H3; formed O2–H3
reaction energy: 14 kcal/mol
barrier: 71 kcal/mol

reactant: O=[C:2](C1=C[S:3][CH:4]1CO)[CH3:1]
product: O=[C:2]=C(C=[S:3])[CH:4](CO)[CH3:1]
bonds: broken C1–C2, S3–C4; formed C1–C4
reaction energy: 5 kcal/mol
barrier: 78 kcal/mol

reactant: C[CH:1]1C(SC(O)=S)=C[S:2]1
product: C/[CH:1]=C(/C=[S:2])SC(O)=S
bonds: broken C1–S2
reaction energy: 0 kcal/mol
barrier: 24 kcal/mol

reactant: CC1SC=C1SC([OH:1])=[S:2]
product: CC1SC=C1SC(=[O:1])[SH:2]
bonds: broken O1–H3; formed S2–H3
reaction energy: -5 kcal/mol
barrier: 28 kcal/mol

reactant: CC1S[CH:1]=C1[S:2][C:3](=S)[OH:4]
product: CC1S[CH2:1]C1=[S:2].S=[C:3]=[O:4]
bonds: broken S2–C3, O4–H5; formed C1–H5
reaction energy: -13 kcal/mol
barrier: 34 kcal/mol

reactant: C[C@H](O)[C@:1](N)(N[SiH3])[Cl:2]
product: CC(O)/[C:1](N)=[NH+]\[SiH3].[Cl-:2]
bonds: broken C1–Cl2
reaction energy: -5 kcal/mol
barrier: 14 kcal/mol

reactant: C[C@H](O)[C@@:1]([NH2:2])([Cl:3])[NH:4][SiH3]
product: CC(O)[C:1](=[NH:2])[NH:4][SiH3].[ClH:3]
bonds: broken C1–Cl3, N2–H5, N4–H6; formed Cl3–H6, N4–H5
reaction energy: 10 kcal/mol
barrier: 62 kcal/mol